Hydrogen transfer between molecules, calculated barrier and reaction energy (electronic energies, gas phase; relative to the pair in contact; products in contact; ±3 kJ/mol)

(barrier, reaction energy; kJ/mol)
C/C=C\C#N.C[O-] → C/C=[C-]\C#N.CO: 2, -14
N#C/C=C\CN.[O-]O → N#C/[C-]=C\CN.OO: 4, -14
C#CC/C=C/C#N.C=C[O-] → C=CO.[CH-]=C=C/C=C/C#N: 15, -27
CP(C)/C=C/C#N.C[O-] → CO.[CH2-]P(C)/C=C/C#N: 25, +10
N#C/C=C\C1CCC1.[OH-] → N#C/C=[C-]\C1CCC1.O: 26, +17
C/C=C/C#N.C=C[O-] → C=CO.C=C[CH-]C#N: 40, +18
CC#C/C=C\C#N.[CH2-]C#N → C=C=[C-]/C=C\C#N.CC#N: 47, -62
N#C/C=C\[N+](=O)[O-].[BH4-] → B.N#CCC=[N+]([O-])[O-]: 50, +6
CC#C/C=C/C#N.[BH4-] → B.C/C=[C-]/C=C/C#N: 52, +23
N#C/C=C\c1ccncc1.[CH2-]C#N → CC#N.N#CC=C=C1C=C[N-]C=C1: 54, +8
CP(C)/C=C\C#N.[C-]#N → C#N.CP(C)/C=[C-]\C#N: 55, +52
N#C/C=C\S.[C-]#N → C#N.N#C/C=[C-]\S: 59, +56
N#C/C=C\C(F)(F)F.[C-]#N → C#N.N#C/C=[C-]\C(F)(F)F: 63, +61
N#C/C=C\F.[C-]#N → C#N.N#C/C=[C-]\F: 72, +70
C=C/C=C/C#N.C=C[O-] → C=[C-]/C=C/C#N.CC=O: 107, +56